[R]C=C[N+](=O)[O-] with phosphine (substitution at oxygen): calculated barriers for 8 substituents R (electronic energies, gas phase; reactants and products apart; lowest routes found; machine-learned potential)

R = methoxymethyl: COC/C=C/[N+](=O)[O-].P → COC/C=C/N=O.O=[PH3]

| R | barrier (eV) | reaction energy (eV) |
|---|---|---|
| cyclobutyl | 1.81 ± 0.03 | -0.91 ± 0.03 |
| methyl | 1.82 ± 0.02 | -0.92 ± 0.02 |
| isopropyl | 1.88 ± 0.09 | -0.91 ± 0.03 |
| H | 1.90 ± 0.09 | -0.90 ± 0.02 |
| hydroxymethyl | 1.91 ± 0.09 | -0.83 ± 0.02 |
| methoxymethyl | 1.91 ± 0.09 | -0.85 ± 0.03 |
| methoxy | 1.96 ± 0.09 | -0.93 ± 0.02 |
| methylsulfonyl | 2.25 ± 0.03 | -0.81 ± 0.03 |